[1,3] shift of a group, calculated (gas phase, no zero-point energy; closed-shell steps only; machine-learned potential)

barrier in kcal/mol
COC(C)=C=CCCF>>CC(=O)/C(C)=C\CCF  69 ± 2
C=C=C(C#N)SC>>C=C(C)C(=S)C#N  74 ± 2
CC(=S)OC(O)C=S>>CC(=O)SC(O)C=S  35 ± 1
C[C@]12C=C[C@H](COC(=O)O1)C2>>C[C@]12C[C@H]1/C=C\COC(=O)O2  76 ± 2
C=C1BC1O>>O/C=C1/BC1  4 ± 1
N[C@]1(F)C2=C[C@@H]21>>NC1=C2[C@@H]1[C@@H]2F  38 ± 1